Calculated reaction energies (gas phase, no zero-point energy; products apart; ±0.6 kcal/mol)

**CCN(S)C(O)CSC**

| product | reaction energy (kcal/mol) | kind |
|---|---|---|
| CCNS.CSCC=O | 13.1 |  |
| CCN(S)/C=C/SC.O | 12.8 | loss of water |
| CC/N=C(/O)CSC.S | -5.1 | loss of hydrogen sulfide |
| C/C=N/C(O)CSC.S | 0.5 | loss of hydrogen sulfide |